Calculated relative energies of isomers, kcal/mol (gas phase, no zero-point energy; best shapes found; ±0.6 kcal/mol)

isomer,energy
C[C@@H](Cl)[C@H]1CCC1=O,0.0
CCC(=C=O)C(C)Cl,2.2
C=C(O)C(=C)C(C)Cl,7.6
CC(Cl)C1=C(O)CC1,11.6

---

isomer,energy
O=C1OCC1OC(F)(F)F,0.0
O=C=C(CO)OC(F)(F)F,22.4
OC1=C(OC(F)(F)F)CO1,33.4

---

isomer,energy
C=C(C)C(=O)C([SiH3])=C=O,0.0
CC1=C(C([SiH3])=C=O)OC1,31.9
CC1=C=C([SiH3])C(=O)OC1,37.6
CC12COC1=C([SiH3])C2=O,63.7

---

isomer,energy
CC/C(C)=C\CC(C)F,0.0
CC[C@@H](C)/C=C/[C@@H](C)F,1.5
C[C@@H]1[C@H](C)[C@@H]1C[C@@H](C)F,8.9

---

isomer,energy
O=C([O-])Cc1ccccc1,0.0
C=C([O-])Oc1ccccc1,30.6
O=C1CC2C=C[CH-]C=C2O1,50.2
CC(=O)Oc1[c-]cccc1,53.0
O=C1CC2C=C[CH-]C(=C2)O1,97.7

---

isomer,energy
CC(C)N1CCCC1F,0.0
CC(C)N1CCC(F)C1,8.0
CC(C)/N=C/CCCF,11.6